Calculated start, saddle point and product (gas phase, no zero-point energy; ±0.03 eV)

C=NCC(F)(CC)CC → C=NC=C(CC)CC.F (loss of hydrogen fluoride)

Reactant (Å):
C -1.119 1.423 -2.740
N -0.565 1.764 -1.653
C 0.505 0.911 -1.173
C 0.351 0.556 0.300
F 0.556 1.744 1.022
C -1.053 0.075 0.629
C -1.252 -0.293 2.091
C 1.460 -0.389 0.743
C 1.340 -1.819 0.232
H -0.830 0.529 -3.302
H -1.913 2.040 -3.145
H 1.441 1.463 -1.271
H 0.582 -0.012 -1.761
H -1.286 -0.775 -0.017
H -1.734 0.877 0.348
H -0.962 0.535 2.735
H -2.298 -0.522 2.286
H -0.664 -1.164 2.377
H 1.470 -0.386 1.833
H 2.410 0.046 0.424
H 0.433 -2.299 0.596
H 2.187 -2.410 0.575
H 1.329 -1.866 -0.856

Transition state (Å), 2.32 eV above it:
C -0.636 1.377 -3.141
N -0.743 1.247 -1.883
C 0.393 0.767 -1.183
C 0.209 0.195 0.107
F 0.967 1.857 0.929
C -1.125 0.238 0.764
C -1.104 0.116 2.278
C 1.268 -0.721 0.618
C 0.902 -2.162 0.255
H 0.275 1.126 -3.690
H -1.482 1.755 -3.703
H 0.836 1.659 -0.389
H 1.228 0.383 -1.771
H -1.687 -0.588 0.311
H -1.628 1.145 0.441
H -0.485 0.905 2.698
H -2.115 0.215 2.671
H -0.715 -0.847 2.607
H 1.366 -0.608 1.693
H 2.220 -0.446 0.165
H -0.029 -2.467 0.731
H 1.686 -2.837 0.589
H 0.787 -2.281 -0.822

Product (Å), at 0.23 eV:
C -0.285 2.121 -2.860
N -0.639 1.487 -1.812
C 0.321 0.636 -1.244
C 0.066 -0.123 -0.161
F 1.356 2.454 1.035
C -1.274 -0.130 0.519
C -1.190 0.091 2.030
C 1.142 -1.022 0.380
C 0.738 -2.495 0.372
H 0.708 2.017 -3.304
H -0.990 2.792 -3.331
H 0.967 1.854 0.442
H 1.301 0.588 -1.722
H -1.749 -1.096 0.326
H -1.903 0.627 0.058
H -0.693 1.032 2.262
H -2.191 0.121 2.458
H -0.641 -0.709 2.525
H 1.383 -0.720 1.402
H 2.051 -0.887 -0.208
H -0.120 -2.677 1.019
H 1.559 -3.118 0.724
H 0.474 -2.816 -0.635

Changing bonds at start, saddle and product (Å; atoms numbered as listed): C3–H12 1.09, 1.27, 2.18; C4–F5 1.40, 2.00, 3.12; F5–H12 2.47, 1.34, 0.93